Computed barriers and reaction energies (gas phase, no zero-point energy; reactants and products apart)

C=[C:1]=NC(C)=[NH:2].CC=[C:3]=[C:4](C)N → C=[C:1]1N=C(C)[NH:2][C:4](C)(N)/[C:3]1=C\C ([4+2] cycloaddition): formed C1-C3, N2-C4; reaction energy -264 ± 4 kJ/mol, barrier 33 ± 4 kJ/mol

* * *

CC(C(F)=C=C=O)[N:3](C)[S:2][CH3:1] → CC(C(F)=C=C=O)[NH:3]C.[CH2:1]=[S:2] (fragmentation): broken C1-H4, S2-N3; formed N3-H4; reaction energy 68 ± 3 kJ/mol, barrier 225 ± 3 kJ/mol

CC(C(F)=[C:3]=[C:4]=O)N(C)[S:2][CH3:1] → CC1C(F)=[C:3]([C:4](=O)[CH3:1])[S:2]N1C (rearrangement): broken C1-S2; formed C1-C4, S2-C3; reaction energy -125 ± 3 kJ/mol, barrier 256 ± 3 kJ/mol

CSN(C)[CH:1]([CH3:2])[C:3](F)=C=[C:4]=O → CSN(C)[CH:1]=[CH2:2].O=[CH:4]C#[C:3]F (fragmentation): broken C1-C3, C2-H5; formed C4-H5; reaction energy 202 ± 3 kJ/mol, barrier 312 ± 3 kJ/mol

* * *

C[PH:1][CH2:2][P:3]1=NC=[C:4](Cl)C=1N → C[P:1]=[CH2:2].NC1=[P:3]N=C[CH:4]1Cl (fragmentation): broken P1-H5, C2-P3; formed C4-H5; reaction energy 159 ± 3 kJ/mol, barrier 188 ± 3 kJ/mol

C[PH:1]CP1=[N:2]C=C(Cl)[C:3]=1N → C[P:1]1CP2[NH:2]C=C(Cl)[C:3]21N (rearrangement): broken P1-H4; formed P1-C3, N2-H4; reaction energy 5 ± 3 kJ/mol, barrier 191 ± 3 kJ/mol

CP[CH2:1]P1=C(N)C(Cl)=C[N:2]=1 → CP[CH:1]=P1=C(N)C(Cl)=C[NH:2]1 ([1,3] hydrogen shift): broken C1-H3; formed N2-H3; reaction energy 109 ± 3 kJ/mol, barrier 239 ± 3 kJ/mol

N[C:3]1=P(CP[CH3:1])=[N:2]C=C1Cl → N[C:3]12C(Cl)=C[NH:2]P1CP[CH2:1]2 (rearrangement): broken C1-H4; formed C1-C3, N2-H4; reaction energy -15 ± 3 kJ/mol, barrier 247 ± 3 kJ/mol

N[C:3]1=P(CP[CH3:1])=[N:2]C=C1Cl → N[CH:3]1C(Cl)=C[N:2]2P1CP[CH2:1]2 (rearrangement): broken C1-H4; formed C1-N2, C3-H4; reaction energy 30 ± 3 kJ/mol, barrier 272 ± 9 kJ/mol